Computed activation energies (gas phase, no zero-point energy; relative to separate molecules; closed-shell steps only)

Start: CP(C)C1CO1.O=[O+][O-]
- CP1(C)(C2CO2)OOO1: barrier -8 ± 3 kJ/mol  ([3+1] cycloaddition)

---

Start: CC(=O)[C@H]1O[C@@H]1c1ccccc1
- CC(=O)C(C=O)c1ccccc1: barrier 219 ± 9 kJ/mol
- CC(=O)CC(=O)c1ccccc1: barrier 264 ± 9 kJ/mol
- CC(=O)[C@@]12O[C@@H]1C21C=CCC=C1: barrier 442 ± 3 kJ/mol

---

Start: OCC[C@H]1O[C@H]1c1cccs1
- [O-]C(/C=C1/C=CC=[S+]1)CCO: barrier 190 ± 9 kJ/mol  (ring opening)
- O=CC(CCO)c1cccs1: barrier 205 ± 9 kJ/mol
- O=C(CCCO)c1cccs1: barrier 263 ± 3 kJ/mol
- C=O.C[C@H]1O[C@H]1c1cccs1: barrier 401 ± 3 kJ/mol  (loss of formaldehyde)

---

Start: C#N.CC(C)(C)C1CO1
- CC(C)(C)C(C#N)CO: barrier 211 ± 3 kJ/mol
- CC(C)(C)C(O)CC#N: barrier 240 ± 3 kJ/mol
- CC(C)(C)C1CN=CO1: barrier 249 ± 3 kJ/mol

---

Start: CC(=O)C[C@H]1O[C@@H]1c1ccncc1
- CC(=O)/C=C\C(O)c1ccncc1: barrier 241 ± 4 kJ/mol
- CC(=O)/C=C/C(O)c1ccncc1: barrier 254 ± 4 kJ/mol
- CC(=O)CCC(=O)c1ccncc1: barrier 266 ± 9 kJ/mol
- C=C(O)C[C@H]1O[C@@H]1c1ccncc1: barrier 292 ± 4 kJ/mol  ([1,3] hydrogen shift)
- CC(=O)CC(=O)/C=C1/C=CN=CC1: barrier 292 ± 4 kJ/mol

---

Start: Br.N#CC1CO1
- N=C(Br)C1CO1: barrier 137 ± 2 kJ/mol  (addition)
- N#CC(Br)CO: barrier 139 ± 2 kJ/mol
- N#CC(O)CBr: barrier 158 ± 2 kJ/mol

---

Start: C=C(C)C1CO1.Oc1ccccc1
- CC(C)([C@H]1C=CC=CC1=O)[C@@H]1CO1: barrier 143 ± 2 kJ/mol  (addition)
- C[C@]1([C@H]2CO2)C[C@@H]2C=C[C@H]1C(O)=C2: barrier 158 ± 2 kJ/mol  ([4+2] cycloaddition)
- C[C@H](C[C@@H]1C=CC=CC1=O)[C@@H]1CO1: barrier 161 ± 2 kJ/mol  (addition)

---

Start: C=C=CCC(CC)NC
- C=C=C/C=C/CC.CN: barrier 285 ± 3 kJ/mol  (loss of methylamine)
- C=C=CC.CC/C=N/C: barrier 413 ± 3 kJ/mol
- C=C=CC.CC/C=N\C: barrier 423 ± 3 kJ/mol
- C#CCC(C)(CC)NC: barrier 424 ± 3 kJ/mol
- CCC1CC=CCN1C: barrier 466 ± 3 kJ/mol

---

Start: C=CC1CO1.Cl
- C=CC(Cl)CO: barrier 98 ± 2 kJ/mol
- C=CC(O)CCl: barrier 149 ± 2 kJ/mol
- C[C@H](Cl)[C@@H]1CO1: barrier 158 ± 2 kJ/mol  (addition)
- ClCCC1CO1: barrier 179 ± 2 kJ/mol  (addition)
- C=CC(Cl)OC: barrier 196 ± 2 kJ/mol

---

Start: COc1ccc([C@H]2O[C@@H]2N(C)C)cc1
- COC1=CC/C(=C\C(=O)N(C)C)C=C1: barrier 252 ± 4 kJ/mol

---

Start: C=C=C(F)NC(C=C)CC
- C=C(C/C=C/CC)C(=N)F: barrier 90 ± 3 kJ/mol  ([3,3] sigmatropic shift)
- C=C/C(F)=[NH+]\[C-](C=C)CC: barrier 145 ± 3 kJ/mol  ([1,4] hydrogen shift)
- C=C/C(F)=N/C(C=C)CC: barrier 186 ± 3 kJ/mol  ([1,3] hydrogen shift)

---

Start: CC/C(N)=C/C(=O)C(C)CC
- CCC(N)=C=C(O)C(C)CC: barrier 315 ± 3 kJ/mol  ([1,3] hydrogen shift)